Easiest computed reactions found for N#Cc1ccc(CN)cc1, by partner (gas phase, no zero-point energy; relative to separate molecules; closed-shell steps only; from a machine-learned potential, ±4 kJ/mol)

| partner | products | barrier (kJ/mol) | reaction energy (kJ/mol) |
|---|---|---|---|
| ozone | N#CC1=C[C@H]2OOO[C@@]2(CN)C=C1 | 57 | -99 |
| ammonia | N=C(N)c1ccc(CN)cc1 | 233 | -40 |
| hydrogen cyanide | N#C[C@@]12C=C[C@@](CN)(C=C1)N=C2 | 184 | 100 |
| dimethylborane | CB(C)N=C=C1C=CC(CN)=CC1 | 174 | -11 |
| methylamine | CNC(=N)c1ccc(CN)cc1 | 207 | -61 |
| formic acid | N=C(OC=O)c1ccc(CN)cc1 | 97 | -4 |
| isoprene | CC1=CC[C@]2(CN)C=CC(C#N)=C[C@@H]2C1 | 159 | -38 |
| hydrogen bromide | N#CC1=CC=C(CN)C(Br)C1 | 180 | 41 |